Isomers by computed energy, kJ/mol (electronic energies, gas phase; best shapes found; from a machine-learned potential)

isomer,energy
C=C(C)NC(=O)NC#N,0
CC(C)=NC(=O)NC#N,4 ± 3
C=C(C)NC(=O)N=C=N,21 ± 3
CC1CN=C=NC(=O)N1,67 ± 3
C=C1CC(O)(NC#N)N1,139 ± 3

isomer,energy
NC(=O)Nc1ccc(Cl)cc1,0
N/C(O)=N\c1ccc(Cl)cc1,47 ± 3
N=C(O)Nc1ccc(Cl)cc1,61 ± 3
O=C1NC2=CC=C(Cl)CC2N1,67 ± 3
NC(=O)/N=C1\C=CC(Cl)=CC1,123 ± 3
N=C([O-])/[NH+]=C1/C=CC(Cl)=CC1,227 ± 3

isomer,energy
C=C1SSC(C=S)=CC1C,0
C[C@H]1[C@@H]2C(=C=S)SS[C@]12C,47 ± 3
CC(=S)[C@H]1C(=S)C(=S)[C@@H]1C,56 ± 3
CC(=S)C(C)/C=C1/SC1=S,85 ± 3
CC1C([S-])=C2C3[S+]2SC13C,143 ± 3
CC1=C(C)C1C(=C=S)SS,172 ± 3
CC1=CC1(C)SSC#CS,245 ± 3

isomer,energy
O=C(O)NC(=O)NF,0
O=C(O)N/C(O)=N\F,25 ± 2
O=C(N=C(O)O)NF,39 ± 2
O=C(O)/N=C(/O)NF,47 ± 2
N=C(NF)OC(=O)O,92 ± 2

isomer,energy
CS(=O)Cc1ccc(Cl)cc1,0
C[S+](O)[CH-]c1ccc(Cl)cc1,106 ± 3
CS(=O)/C=C1/C=CC(Cl)=CC1,138 ± 3

isomer,energy
C=C(/C(=C\C)CN)C(C)C,0
C=C(/C(=C/C)CN)C(C)C,1 ± 3
CC(C)C1=C(CN)C(C)C1,15 ± 3
CC(C)=C=C(CN)C(C)C,33 ± 3

isomer,energy
O=COC1=CCCC1=O,0
O=C1OCOC1=C1CC1,146 ± 2
C=CCC(=C=O)OC=O,155 ± 2
O=C=C=CCCOC=O,159 ± 2
O=C=C(OC=O)C1CC1,173 ± 2

isomer,energy
CSNC(=O)NCCO,0
CS/N=C(/O)NCCO,68 ± 3
CSNC1(O)NCCO1,70 ± 3
CSN/C(O)=N\CCO,76 ± 3
CSNC(=N)OCCO,92 ± 3
CS/N=C(\[O-])[NH2+]CCO,116 ± 3
CS[NH2+]/C([O-])=N/CCO,176 ± 3

isomer,energy
CCC(Cl)(C=O)N1CC1,0
C=C(/N=C/C)C(Cl)OC,3 ± 3
C=C(C(Cl)OC)N1CC1,83 ± 3
C=C([C-](Cl)OC)[NH+]1CC1,326 ± 3

isomer,energy
C=C1CCCC1(C=O)OC,0
C=CC(C=O)(OC)C(=C)C,77 ± 2
C=CC1(OC)COCC1=C,89 ± 2